Isomers by computed energy, kcal/mol (gas phase, electronic energies; best shapes found; machine-learned potential, ±0.4 kcal/mol)

C=C/C(=N\C)C(C)=O  0.0
C=C/C(=N/C)C(C)=O  1.5
CC(=O)C1=CCN1C  14.9
C=C(O)C1=CCN1C  25.7
C/C(O)=C1\C=CN1C  26.9

O=C1C[C@@](O)(CO)[C@H]1O  0.0
O/C=C(\O)C/C(O)=C\O  8.2
O[C@@H]1[C@]2(O)CO[C@@]1(O)C2  8.6

C=C(CC)N(C)C(C)=C=O  0.0
C=C1CCC(C)([C]O)N1C  22.0
CC/C(C)=[N+](\C)C1=C([O-])C1  37.0

C[C@@]12C=C[C@@H](CCC1)C2  0.0
C[C@@]12CC[C@H]3[C@@H](C1)[C@H]3C2  1.9
C[C@]12C[C@@H]3C[C@H](C1)[C@H]2C3  3.5
C[C@@]12C[C@H]3C[C@@H](C1)[C@H]3C2  3.9
C=CCC1CC=C(C)C1  15.3
C[C@]12CCCC=C[C@H]1C2  21.3
C[C@]12CCC[C@@H]3C[C@H]1[C@@H]32  26.9